Calculated reactions, lowest barriers found (electronic energies, gas phase; reactants and products apart)

reactant: FCCOCOCC=S
product: C=CS.O=COCCF
barrier: 44.3 ± 0.6 kcal/mol
reaction energy: -11.4 ± 0.6 kcal/mol

reactant: FCCOCOCC=S
product: FCCOCO/C=C/S
barrier: 62.2 ± 0.6 kcal/mol
reaction energy: -1.4 ± 0.6 kcal/mol

reactant: FCCOCOCC=S
product: C=O.FCCOCC=S
barrier: 63.8 ± 0.7 kcal/mol
reaction energy: 16.9 ± 0.6 kcal/mol

reactant: FCCOCOCC=S
product: C=COCOCC=S.F
barrier: 67.9 ± 0.6 kcal/mol
reaction energy: 12.6 ± 0.6 kcal/mol

reactant: FCCOCOCC=S
product: C=CF.OCOCC=S
barrier: 78.2 ± 0.6 kcal/mol
reaction energy: 14.6 ± 0.6 kcal/mol

* * *

reactant: CCC(O)(S)CCO
product: CCC(=S)CCO.O
barrier: 40.3 ± 0.6 kcal/mol
reaction energy: 11.5 ± 0.6 kcal/mol

reactant: CCC(O)(S)CCO
product: CCC(=O)CCO.S
barrier: 45.1 ± 0.6 kcal/mol
reaction energy: 6.1 ± 0.6 kcal/mol

reactant: CCC(O)(S)CCO
product: CC/C(O)=C\CO.S
barrier: 59.3 ± 0.6 kcal/mol
reaction energy: 20.1 ± 0.6 kcal/mol

reactant: CCC(O)(S)CCO
product: C/C=C(/S)CCO.O
barrier: 71.3 ± 0.6 kcal/mol
reaction energy: 15.5 ± 0.6 kcal/mol

reactant: CCC(O)(S)CCO
product: CC.OCCC(O)=S
barrier: 74.6 ± 0.6 kcal/mol
reaction energy: 8.5 ± 0.6 kcal/mol

reactant: CCC(O)(S)CCO
product: CC/C(S)=C\CO.O
barrier: 76.0 ± 0.6 kcal/mol
reaction energy: 16.8 ± 0.6 kcal/mol

reactant: CCC(O)(S)CCO
product: CC(O)(CS)CCO
barrier: 81.1 ± 0.6 kcal/mol
reaction energy: 0.9 ± 0.6 kcal/mol

reactant: CCC(O)(S)CCO
product: CC.O=C(S)CCO
barrier: 89.0 ± 0.6 kcal/mol
reaction energy: 4.5 ± 0.6 kcal/mol

* * *

reactant: C=C(CC)[S+]1[BH2-]C1
product: C=C(CC)SBC
barrier: 43.8 ± 0.5 kcal/mol
reaction energy: -27.5 ± 0.5 kcal/mol

* * *

reactant: C=CO/C(=C/N)OC
product: C=COC(=O)C(C)N
barrier: 41.0 ± 2.1 kcal/mol
reaction energy: -36.5 ± 0.6 kcal/mol

reactant: C=CO/C(=C/N)OC
product: C=COC(C)(O)C=N
barrier: 66.8 ± 0.6 kcal/mol
reaction energy: -20.0 ± 0.6 kcal/mol

reactant: C=CO/C(=C/N)OC
product: CO[C@]1(C=N)O[C@H]1C
barrier: 68.8 ± 0.6 kcal/mol
reaction energy: -2.6 ± 0.6 kcal/mol

reactant: C=CO/C(=C/N)OC
product: CC=O.COC#CN
barrier: 70.3 ± 0.6 kcal/mol
reaction energy: 34.6 ± 0.6 kcal/mol

* * *

reactant: CN1OC1(N)Cl.CPC(N)=C=S
product: CPC(N)([C]SCl)N(C)C(N)=O
barrier: 24.0 ± 2.2 kcal/mol
reaction energy: -68.9 ± 0.8 kcal/mol

* * *

reactant: C#CC(=C)CC(N)=O
product: C#CC(=C)CC(=N)O
barrier: 46.0 ± 0.6 kcal/mol
reaction energy: 11.4 ± 0.6 kcal/mol

reactant: C#CC(=C)CC(N)=O
product: C#CC(=C)C.N=C=O
barrier: 58.0 ± 0.6 kcal/mol
reaction energy: 15.1 ± 0.6 kcal/mol

reactant: C#CC(=C)CC(N)=O
product: C=C=C=COC(=C)N
barrier: 64.4 ± 0.6 kcal/mol
reaction energy: 42.4 ± 0.6 kcal/mol

reactant: C#CC(=C)CC(N)=O
product: CC1=C=CNC(=O)C1
barrier: 73.1 ± 0.6 kcal/mol
reaction energy: 10.9 ± 0.6 kcal/mol

reactant: C#CC(=C)CC(N)=O
product: C=C1CC(=O)NC1=C
barrier: 78.4 ± 0.6 kcal/mol
reaction energy: -30.7 ± 0.6 kcal/mol

reactant: C#CC(=C)CC(N)=O
product: NC12C=C=C(CO1)C2
barrier: 86.5 ± 0.6 kcal/mol
reaction energy: 75.3 ± 0.6 kcal/mol

* * *

reactant: CC[C@]1(F)CC[C@H](Cl)O1
product: CCC1(F)CC=CO1.Cl
barrier: 42.6 ± 0.6 kcal/mol
reaction energy: 20.9 ± 0.6 kcal/mol

reactant: CC[C@]1(F)CC[C@H](Cl)O1
product: C/C=C1/CCC(Cl)O1.F
barrier: 53.8 ± 0.6 kcal/mol
reaction energy: 20.4 ± 0.6 kcal/mol

reactant: CC[C@]1(F)CC[C@H](Cl)O1
product: CCC1=CCC(Cl)O1.F
barrier: 54.8 ± 0.6 kcal/mol
reaction energy: 20.8 ± 0.6 kcal/mol

reactant: CC[C@]1(F)CC[C@H](Cl)O1
product: C/C=C(\F)CCC(O)Cl
barrier: 70.2 ± 0.6 kcal/mol
reaction energy: 18.4 ± 0.6 kcal/mol

reactant: CC[C@]1(F)CC[C@H](Cl)O1
product: CCC(=O)CCC(F)Cl
barrier: 82.3 ± 0.6 kcal/mol
reaction energy: 8.5 ± 0.6 kcal/mol

reactant: CC[C@]1(F)CC[C@H](Cl)O1
product: CCC(O)(F)C/C=C/Cl
barrier: 87.2 ± 0.6 kcal/mol
reaction energy: 13.4 ± 0.6 kcal/mol

* * *

reactant: C/[O+]=C(/CC(=O)O)O[B-](F)(F)F
product: COC(F)(CC(=O)O)OB(F)F
barrier: 32.1 ± 0.9 kcal/mol
reaction energy: 19.3 ± 0.8 kcal/mol

reactant: C/[O+]=C(/CC(=O)O)O[B-](F)(F)F
product: CO/C(=C\C(O)=[OH+])O[B-](F)(F)F
barrier: 63.4 ± 0.8 kcal/mol
reaction energy: 11.4 ± 0.8 kcal/mol

reactant: C/[O+]=C(/CC(=O)O)O[B-](F)(F)F
product: C=C(O)/[O+]=C(/OC)O[B-](F)(F)F
barrier: 63.6 ± 0.8 kcal/mol
reaction energy: 31.1 ± 0.8 kcal/mol

reactant: C/[O+]=C(/CC(=O)O)O[B-](F)(F)F
product: CO/C(=C/C#[O+])O[B-](F)(F)F.O
barrier: 66.1 ± 0.9 kcal/mol
reaction energy: 38.8 ± 0.8 kcal/mol

reactant: C/[O+]=C(/CC(=O)O)O[B-](F)(F)F
product: C/[O+]=C(/C)O[B-](F)(F)F.O=C=O
barrier: 68.6 ± 0.8 kcal/mol
reaction energy: -9.5 ± 0.8 kcal/mol